Lowest calculated barriers found (electronic energies, gas phase; products apart; ±2 kJ/mol)

Start: C=CB1CCCC1

| product | barrier (kJ/mol) | reaction energy (kJ/mol) |
|---|---|---|
| C=CBCCC=C | 199 | 108 |
| C=C/B=C/CCC | 257 | 167 |
| C1CCC2CB2C1 | 257 | 97 |
| C=CB1C=CCC1.[H][H] | 393 | 119 |